Calculated reactions, lowest barriers found (electronic energies, gas phase; products apart, ions in contact; closed-shell steps only)

From C=C1C[Si]1(C)Cl
1. C=C(C)[Si](=C)Cl; energy change 17 ± 2 kJ/mol, activation energy 286 ± 2 kJ/mol
From CCC(C)OC1(C)CC1
1. C/C=C(\C)OC(C)CC; energy change -50 ± 2 kJ/mol, activation energy 287 ± 2 kJ/mol
2. C=C(CC)OC(C)CC; energy change -50 ± 2 kJ/mol, activation energy 313 ± 9 kJ/mol
3. C=C1CC1.CCC(C)O; energy change 115 ± 2 kJ/mol, activation energy 321 ± 2 kJ/mol
4. CC1=CC1.CCC(C)O; energy change 163 ± 2 kJ/mol, activation energy 335 ± 2 kJ/mol
5. CC1CC1.CCC(C)=O; energy change 1 ± 2 kJ/mol, activation energy 402 ± 9 kJ/mol
From C/C=C1/SOCOC1N
1. CCC(=S)C(N)OC=O; energy change -118 ± 3 kJ/mol, activation energy 173 ± 3 kJ/mol
2. CC/C(=C/N)SOC=O; energy change -85 ± 3 kJ/mol, activation energy 173 ± 3 kJ/mol
3. C/C=C(\C=N)SOCO; energy change 16 ± 3 kJ/mol, activation energy 180 ± 3 kJ/mol
4. C=C/C(=C/N)SOCO; energy change 7 ± 3 kJ/mol, activation energy 214 ± 3 kJ/mol
5. C=CC(=S)C(N)OCO; energy change -13 ± 3 kJ/mol, activation energy 274 ± 3 kJ/mol
From C=C1N2NC12N
1. C=C=NC(=N)N; energy change -265 ± 2 kJ/mol, activation energy 50 ± 9 kJ/mol
2. C=C1NN=C1N; energy change -149 ± 2 kJ/mol, activation energy 86 ± 9 kJ/mol
3. CC1=NNC1=N; energy change -172 ± 2 kJ/mol, activation energy 133 ± 2 kJ/mol
4. C=C=C(N)N=N; energy change -102 ± 2 kJ/mol, activation energy 146 ± 2 kJ/mol
From C=C1C[C@@](S)(N=O)C[C@H](O)O1
1. C=C1C[C@@]([S-])([NH+]=O)C[C@H](O)O1; energy change 48 ± 3 kJ/mol, activation energy 110 ± 3 kJ/mol  ([1,3] hydrogen shift)
2. CC1=[O+][C@@H](O)C[C@]([S-])(N=O)C1; energy change 118 ± 3 kJ/mol, activation energy 129 ± 3 kJ/mol  ([1,5] hydrogen shift)
3. C=C(C)OC(O)CC(=S)N=O; energy change 83 ± 3 kJ/mol, activation energy 140 ± 3 kJ/mol
4. CC(=O)CC(S)(CC=O)N=O; energy change -18 ± 3 kJ/mol, activation energy 147 ± 3 kJ/mol
5. C=C(O)CC(S)(CC=O)N=O; energy change 38 ± 3 kJ/mol, activation energy 199 ± 3 kJ/mol
6. CC(=O)CC(S)(/C=C/O)N=O; energy change 15 ± 3 kJ/mol, activation energy 244 ± 3 kJ/mol
7. O=N[C@]1(S)CC(=O)C[C@@H](O)C1; energy change -62 ± 3 kJ/mol, activation energy 264 ± 3 kJ/mol  ([1,3] shift of a group)
8. C=C(O)CC(S)(/C=C/O)N=O; energy change 71 ± 3 kJ/mol, activation energy 296 ± 3 kJ/mol
From O=C1C=C1C1=C(O)CN1
1. O=C=C/C=C1\NCC1=O; energy change -160 ± 3 kJ/mol, activation energy 117 ± 3 kJ/mol
2. O=C1C/C1=C1/NCC1=O; energy change -32 ± 3 kJ/mol, activation energy 155 ± 3 kJ/mol  ([1,5] hydrogen shift)
3. [O-]C1=CC/1=C1/[NH+]=CC1O; energy change 121 ± 3 kJ/mol, activation energy 230 ± 3 kJ/mol  ([1,2] hydrogen shift)
4. O=C1C=C1[C@@]12NC[C@@H]1O2; energy change 72 ± 3 kJ/mol, activation energy 268 ± 3 kJ/mol
5. O=C=CC#CNCC=O; energy change -70 ± 3 kJ/mol, activation energy 271 ± 3 kJ/mol
From NC1C(=O)OC([O-])=C1OC(F)(F)F
1. N.O=C1OC([O-])=C=C1OC(F)(F)F; energy change 90 ± 4 kJ/mol, activation energy 206 ± 4 kJ/mol  (loss of ammonia)
2. O=C1OC([O-])=C2[NH2+]C12.[O-]C(F)(F)F; energy change 113 ± 4 kJ/mol, activation energy 266 ± 9 kJ/mol
From CC1(O)CCNC1(C)C
1. CC1(O)[CH-]C[NH2+]C1(C)C; energy change 263 ± 3 kJ/mol, activation energy 303 ± 3 kJ/mol  (hydrogen shift)
2. CCNC(C)(C)C(C)=O; energy change 16 ± 3 kJ/mol, activation energy 344 ± 3 kJ/mol
3. C.CC1(C)NCCC1=O; energy change 29 ± 3 kJ/mol, activation energy 367 ± 3 kJ/mol  (loss of methane)
4. CC(=O)CCNC(C)C; energy change 22 ± 3 kJ/mol, activation energy 370 ± 3 kJ/mol
5. C[C@@H]1[C@H](O)CNC1(C)C; energy change 9 ± 3 kJ/mol, activation energy 394 ± 3 kJ/mol
6. C=C(C)NCCC(C)O; energy change 54 ± 3 kJ/mol, activation energy 407 ± 9 kJ/mol
7. C.CC1=NCCC1(C)O; energy change 38 ± 3 kJ/mol, activation energy 426 ± 3 kJ/mol  (loss of methane)
8. CC(C)=NCCC(C)O; energy change 32 ± 3 kJ/mol, activation energy 441 ± 3 kJ/mol
From ClC#CC1C=NOC1
1. C#N.ClC1=C=CCO1; energy change 50 ± 2 kJ/mol, activation energy 269 ± 3 kJ/mol  (loss of hydrogen cyanide)
2. ClC#CC1[C]NOC1; energy change 144 ± 2 kJ/mol, activation energy 304 ± 2 kJ/mol  ([1,2] hydrogen shift)
3. C/C(C#CCl)=C\N=O; energy change 67 ± 9 kJ/mol, activation energy 321 ± 2 kJ/mol
4. C=C(C#CCl)CN=O; energy change 95 ± 2 kJ/mol, activation energy 341 ± 2 kJ/mol
5. ClC#C[C@@H]1[C@@H]2NO[C@H]12; energy change 187 ± 2 kJ/mol, activation energy 410 ± 3 kJ/mol
From C=CC(=S)N(S)C(N)=S
1. C=C/C(S)=N\S.N=C=S; energy change 59 ± 3 kJ/mol, activation energy 115 ± 3 kJ/mol
2. C=C/C(S)=N/S.N=C=S; energy change 47 ± 3 kJ/mol, activation energy 177 ± 3 kJ/mol
3. CC1S/C1=[N+](\[S-])C(=N)S; energy change 93 ± 3 kJ/mol, activation energy 199 ± 4 kJ/mol
4. CC1SC(=N)N(S)C1=S; energy change -96 ± 3 kJ/mol, activation energy 215 ± 3 kJ/mol
5. N=C1SCCC(=S)N1S; energy change -59 ± 3 kJ/mol, activation energy 248 ± 3 kJ/mol
From [BH3-][O+](CCCO)COC
1. BOCCCO.COC; energy change -115 ± 3 kJ/mol, activation energy 208 ± 3 kJ/mol
From C[C@@]1(N)CCO[C@@H]1Br
1. C=C.CC(N)(Br)C=O; energy change 102 ± 2 kJ/mol, activation energy 268 ± 2 kJ/mol  (loss of ethylene)
2. CC1=CCOC1Br.N; energy change 62 ± 2 kJ/mol, activation energy 297 ± 2 kJ/mol  (loss of ammonia)
3. C[C@]1(N)CO[C@@H](Br)C1; energy change 5 ± 2 kJ/mol, activation energy 413 ± 2 kJ/mol
4. CCOC(Br)C(C)=N; energy change 53 ± 2 kJ/mol, activation energy 415 ± 2 kJ/mol